Calculated reactions, lowest barriers found (gas phase, electronic energies; products apart; closed-shell steps only)

O=C(C(F)F)C1CC1
→ FC(F)C1=CCCO1: barrier 54.8 ± 0.6 kcal/mol, energy change -3.0 ± 0.6 kcal/mol  ([1,3] shift of a group)
→ C=CCC(=O)C(F)F: barrier 61.6 ± 2.1 kcal/mol, energy change -1.8 ± 0.6 kcal/mol
→ OC(=C(F)F)C1CC1: barrier 76.4 ± 0.6 kcal/mol, energy change 18.3 ± 0.6 kcal/mol  ([1,3] hydrogen shift)
→ OC(=C1CC1)C(F)F: barrier 78.3 ± 0.6 kcal/mol, energy change 21.3 ± 0.6 kcal/mol  ([1,3] hydrogen shift)
→ O=C1[C@H](F)[C@H]1CCF: barrier 104.9 ± 0.7 kcal/mol, energy change 30.7 ± 0.6 kcal/mol


C#CC(N)(CC)C(C)C
→ C=C.C=C=C(N)C(C)C: barrier 59.1 ± 0.6 kcal/mol, energy change 23.5 ± 0.6 kcal/mol  (loss of ethylene)
→ C=C=C(N)CC.C=CC: barrier 59.7 ± 0.6 kcal/mol, energy change 21.6 ± 0.7 kcal/mol  (loss of propene)
→ C=C1NC1(CC)C(C)C: barrier 89.5 ± 0.6 kcal/mol, energy change 3.8 ± 0.6 kcal/mol
→ C#CC(=N)CC.CCC: barrier 105.4 ± 0.6 kcal/mol, energy change 16.6 ± 0.6 kcal/mol
→ C#CC(=N)C(C)C.CC: barrier 106.4 ± 0.6 kcal/mol, energy change 15.2 ± 0.6 kcal/mol  (loss of ethane)


C=C(N)/C(CC)=C(/C)O
→ CC/C(C(C)=O)=C(/C)N: barrier 17.1 ± 0.6 kcal/mol, energy change -11.8 ± 0.6 kcal/mol  ([1,5] hydrogen shift)


CC1=C2C[C@H](S)[C@@H]2OCO1
→ CC1OCOC=C1CC=S: barrier 40.0 ± 0.7 kcal/mol, energy change -8.8 ± 0.7 kcal/mol